Easiest reactions found, calculated (electronic energies, gas phase; reactants and products apart; closed-shell steps only; machine-learned potential)

Reactions of CC[C@H](N)[C@]1(C[SiH3])OC1=O
* C=C(C(=O)O[SiH3])C(N)CC, barrier 19 ± 1 kcal/mol, reaction energy -43 ± 1 kcal/mol
* CC/C(N)=C/C[SiH3].O=C=O, barrier 27 ± 1 kcal/mol, reaction energy -33 ± 1 kcal/mol  (loss of carbon dioxide)
* CCC(N)C(=O)C[SiH3].[C-]#[O+], barrier 29 ± 1 kcal/mol, reaction energy -14 ± 1 kcal/mol  (retro-[2+1] cycloaddition)
* C=C(O[SiH3])C(N)CC.[C-]#[O+], barrier 42 ± 1 kcal/mol, reaction energy -22 ± 1 kcal/mol  (loss of carbon monoxide)


Reactions of BC(SC)C(=C)CF
* C=[S+][C@H]1[BH2-][C@]1(C)CF, barrier 46 ± 1 kcal/mol, reaction energy +27 ± 1 kcal/mol


Reactions of COC(C)NBO
* C/C=N/BO.CO, barrier 61 ± 1 kcal/mol, reaction energy +29 ± 1 kcal/mol  (loss of methanol)
* C/C=N\BO.CO, barrier 62 ± 1 kcal/mol, reaction energy +29 ± 1 kcal/mol  (loss of methanol)
* CC1NB(O)CO1.[H][H], barrier 72 ± 1 kcal/mol, reaction energy +16 ± 1 kcal/mol  (loss of hydrogen)
* C=COC.NBO, barrier 82 ± 1 kcal/mol, reaction energy +20 ± 1 kcal/mol
* CC=O.CNBO, barrier 88 ± 1 kcal/mol, reaction energy +10 ± 1 kcal/mol  (loss of acetaldehyde)
* CO/C(C)=N\BO.[H][H], barrier 103 ± 1 kcal/mol, reaction energy +35 ± 1 kcal/mol  (loss of hydrogen)


Reactions of N=C(S)CON.N=NOC(=N)N
* N=NOC(=N)NC(N)(S)CON, barrier 36 ± 1 kcal/mol, reaction energy -12 ± 1 kcal/mol  (addition)


Reactions of N=C(O)[C@]12C[C@@]1(F)CN2
* NC(=O)[C@]12C[C@@]1(F)CN2, barrier 39 ± 1 kcal/mol, reaction energy -13 ± 1 kcal/mol  ([1,3] hydrogen shift)
* N=C(O)C(=N)C1(F)CC1, barrier 63 ± 2 kcal/mol, reaction energy -16 ± 1 kcal/mol
* CC1(F)CN=C1C(=N)O, barrier 69 ± 1 kcal/mol, reaction energy -18 ± 1 kcal/mol


Reactions of OC1=CCP1[SiH3]
* C=C/C(O)=P\[SiH3], barrier 29 ± 1 kcal/mol, reaction energy -1 ± 1 kcal/mol  (ring opening)
* OC1=PCC1[SiH3], barrier 39 ± 1 kcal/mol, reaction energy -1 ± 1 kcal/mol  ([1,3] shift of a group)
* OC12CCP1[SiH2]2, barrier 45 ± 1 kcal/mol, reaction energy +2 ± 1 kcal/mol
* O=C1CCP1[SiH3], barrier 65 ± 1 kcal/mol, reaction energy -14 ± 1 kcal/mol  ([1,3] hydrogen shift)
* O=C=CCP[SiH3], barrier 68 ± 1 kcal/mol, reaction energy -2 ± 1 kcal/mol
* OC1=CC=P1.[SiH4], barrier 68 ± 1 kcal/mol, reaction energy +57 ± 1 kcal/mol


Reactions of C/C=C(/CCBr)OC
* Br.C=C/C(=C/C)OC, barrier 58 ± 1 kcal/mol, reaction energy +18 ± 1 kcal/mol  (loss of hydrogen bromide)
* CC(C)C(=O)CCBr, barrier 76 ± 1 kcal/mol, reaction energy -24 ± 1 kcal/mol  ([1,3] shift of a group)
* CC=C=CCBr.CO, barrier 77 ± 1 kcal/mol, reaction energy +30 ± 1 kcal/mol  (loss of methanol)


Reactions of CCCC1N=NC1=C=O
* CCCC=C=C=O.N#N, barrier 31 ± 2 kcal/mol, reaction energy -48 ± 1 kcal/mol  (retro-[2+2] cycloaddition)
* CCC/C=N/N=C=C=O, barrier 35 ± 1 kcal/mol, reaction energy +9 ± 1 kcal/mol  (ring opening)
* CCCC1=NN2C(=O)C12, barrier 63 ± 1 kcal/mol, reaction energy +14 ± 1 kcal/mol
* CCCC1=NN=C1C=O, barrier 72 ± 1 kcal/mol, reaction energy +13 ± 1 kcal/mol  ([1,5] hydrogen shift)
* CCCC(=O)C1=NN=C1, barrier 77 ± 1 kcal/mol, reaction energy +15 ± 1 kcal/mol  ([1,5] shift of a group)


Reactions of CC#CC(C)(N)[SiH3]
* CC#CC(C)([NH3+])[SiH2-], barrier 55 ± 1 kcal/mol, reaction energy +44 ± 1 kcal/mol  ([1,3] hydrogen shift)
* CC1=[C-]C(C)([SiH3])[NH2+]1, barrier 59 ± 1 kcal/mol, reaction energy +56 ± 1 kcal/mol  (ring closure (ring of 4))
* C=C=[C-]C(C)([NH3+])[SiH3], barrier 63 ± 1 kcal/mol, reaction energy +57 ± 1 kcal/mol  ([1,5] hydrogen shift)
* C=C([SiH3])C#CC.N, barrier 71 ± 1 kcal/mol, reaction energy +11 ± 1 kcal/mol  (loss of ammonia)
* CC#CC1(C)N[SiH2]1.[H][H], barrier 76 ± 1 kcal/mol, reaction energy +32 ± 1 kcal/mol  (loss of hydrogen)
* C/C=C1/NC1(C)[SiH3], barrier 91 ± 1 kcal/mol, reaction energy +6 ± 1 kcal/mol


Reactions of CC1OCCCC1=N
* C/C=C(/N)CCC=O, barrier 65 ± 1 kcal/mol, reaction energy +5 ± 1 kcal/mol
* C/C=C(\N)CCC=O, barrier 65 ± 1 kcal/mol, reaction energy +2 ± 1 kcal/mol
* CC1OCCC=C1N, barrier 69 ± 1 kcal/mol, reaction energy +2 ± 1 kcal/mol  ([1,3] hydrogen shift)
* C=CC(=N)CCCO, barrier 71 ± 1 kcal/mol, reaction energy +13 ± 1 kcal/mol
* C=CCC(=N)C(C)O, barrier 82 ± 1 kcal/mol, reaction energy +9 ± 1 kcal/mol
* CC1=C(N)CCCO1, barrier 91 ± 1 kcal/mol, reaction energy +1 ± 1 kcal/mol  ([1,3] hydrogen shift)
* CCCOC(C)C#N, barrier 99 ± 1 kcal/mol, reaction energy +4 ± 1 kcal/mol
* CCOCCCC#N, barrier 99 ± 1 kcal/mol, reaction energy +2 ± 1 kcal/mol


Reactions of CC[C@H]1[C@H](C)[C@H]1OC
* C/C=C(\CC)COC, barrier 70 ± 1 kcal/mol, reaction energy -6 ± 1 kcal/mol
* CCC(=COC)CC, barrier 74 ± 1 kcal/mol, reaction energy -9 ± 1 kcal/mol


Reactions of CCC1(SN)CC(=O)O1
* C=C(CC)SN.O=C=O, barrier 29 ± 1 kcal/mol, reaction energy -10 ± 1 kcal/mol  (retro-[2+2] cycloaddition)
* CCC(=O)CC(=O)[NH2+][S-], barrier 35 ± 1 kcal/mol, reaction energy +13 ± 1 kcal/mol
* CCC(=O)CC(=O)SN, barrier 47 ± 1 kcal/mol, reaction energy -5 ± 1 kcal/mol
* C=C=O.CCC(=O)SN, barrier 54 ± 1 kcal/mol, reaction energy +20 ± 1 kcal/mol  (retro-[2+2] cycloaddition)